Calculated reaction path (gas phase, no zero-point energy; ±0.5 kcal/mol)

Cl[C@H]1N[C@@H]2CO[C@H]12 → C1=N[C@@H]2CO[C@H]12.Cl (loss of hydrogen chloride)

Reactant (Å):
Cl -1.87 1.56 1.52
C -1.14 0.84 0.04
N 0.20 1.29 -0.23
C 0.81 0.07 0.34
C 1.09 -0.95 -0.77
O -0.31 -1.34 -0.80
C -0.61 -0.56 0.36
H -1.87 0.97 -0.75
H 0.47 2.18 0.17
H 1.48 0.18 1.18
H 1.43 -0.53 -1.71
H 1.71 -1.79 -0.45
H -1.08 -1.12 1.16

Transition state (Å), 32.3 kcal/mol above it:
Cl -1.71 2.98 1.16
C -1.08 0.62 -0.03
N 0.12 1.12 0.01
C 0.81 -0.11 0.41
C 1.10 -1.03 -0.79
O -0.26 -1.53 -0.80
C -0.60 -0.76 0.37
H -1.98 1.10 -0.39
H 0.34 2.12 -0.03
H 1.48 -0.03 1.25
H 1.38 -0.54 -1.72
H 1.80 -1.83 -0.55
H -1.09 -1.31 1.16

Product (Å), at 11.4 kcal/mol:
Cl 0.08 4.08 -0.12
C -1.25 0.33 0.16
N -0.13 0.98 0.26
C 0.62 -0.27 0.55
C 1.00 -1.02 -0.73
O -0.28 -1.69 -0.78
C -0.71 -1.05 0.44
H -2.21 0.75 -0.13
H 0.07 2.78 0.04
H 1.30 -0.24 1.40
H 1.19 -0.40 -1.60
H 1.80 -1.75 -0.60
H -1.17 -1.72 1.15

Bond lengths, start to saddle to product (Å; atoms in order): Cl1-C2 1.81, 2.72, 3.99; N3-H9 1.01, 1.02, 1.83; Cl1-H9 2.77, 2.52, 1.31